Ring opening: 13 computed examples (gas phase, electronic energies; closed-shell steps only)

barrier, reaction energy in kcal/mol
O=C(OC#CF)C1=NCC1 → C=NC(=C)C(=O)OC#CF: 34 ± 1, -4 ± 1
Cl[C@]12C[C@H](CN1)O2 → [O-]C1C[NH+]=C(Cl)C1: 26 ± 1, +22 ± 1
CCC1(C)NC[SiH2]1 → CC/C(C)=[NH+]/C[SiH2-]: 38 ± 1, +33 ± 1
C[C@H](N)[C@]1(CCl)CO1 → [CH2-]/[O+]=C(\CCl)C(C)N: 59 ± 2, +43 ± 1
S=C=C=NC1CS1 → C=[S+]/C=N\C#C[S-]: 38 ± 2, +26 ± 2
O=C1C2C(F)=CP12 → O=C1C=C(F)C=P1: 16 ± 2, -30 ± 1
O=CC1=C[C@H]2C[C@@]12Br → O=CC1=C(Br)CC=C1: 23 ± 2, -48 ± 1
C[C@H]1C(=O)[C@]2(N)C[C@@]1(C)CS2 → C[C@H]1C(=O)C(=[NH2+])C[C@@]1(C)C[S-]: 61 ± 2, +50 ± 2
O=N[C@]12OC[C@H]1N2S → [O-]/N=C1\OCC=[N+]1S: 18 ± 2, -18 ± 1
COCC1OCC1=C(N)N → COC/C=C(\C[O-])C(N)=[NH2+]: 47 ± 1, +34 ± 1
C/C(O)=C1/CON1S → C/C(O)=C(/C[O-])N=[SH+]: 18 ± 2, +12 ± 2
CN1C=CNCS1 → C=[NH+]/C=C\N(C)[S-]: 47 ± 1, +20 ± 1
CC1(NO)CC(S)=C1F → C=C(S)/C(F)=C(/C)NO: 35 ± 1, -5 ± 1